Computed activation energies (gas phase, no zero-point energy; relative to separate molecules; closed-shell steps only; machine-learned potential, ±4 kJ/mol)

# C1=CCC=C1.CC(=O)NC(N)=O

| product | barrier (kJ/mol) |
|---|---|
| CC(=O)NC(=N)OC1CC=CC1 | 233 |